Lowest calculated barriers found (gas phase, electronic energies; reactants and products apart; closed-shell steps only; machine-learned potential)

From CO/C(C)=C(\Cl)C[SiH3]

| product | barrier (kcal/mol) | reaction energy (kcal/mol) | kind |
|---|---|---|---|
| C=C(Cl)C(C)([SiH3])OC | 55.8 ± 0.6 | +6.0 ± 0.6 | [1,3] shift of a group |
| CO[C@H](C)[C@@]1(Cl)C[SiH2]1 | 57.9 ± 0.6 | +10.6 ± 0.6 |  |
| C=C(Cl)C(=C)OC.[SiH4] | 64.1 ± 0.6 | +26.2 ± 0.6 |  |
| COC(C)=C=C[SiH3].Cl | 69.5 ± 0.6 | +25.2 ± 0.6 | loss of hydrogen chloride |
| CC(=O)C(C)(Cl)C[SiH3] | 75.0 ± 0.6 | -26.0 ± 0.6 | [1,3] shift of a group |
| C/C=C(/Cl)C[SiH3].C=O | 76.4 ± 2.1 | +9.8 ± 0.6 | loss of formaldehyde |
| C=C=C(Cl)C[SiH3].CO | 77.0 ± 0.6 | +31.5 ± 0.6 | loss of methanol |


From CC[C@H]1SC[C@@]1(C)C(C)=O

| product | barrier (kcal/mol) | reaction energy (kcal/mol) | kind |
|---|---|---|---|
| C/C=C/SC/C(C)=C(\C)O | 57.7 ± 0.7 | +14.7 ± 0.7 |  |
| C/C=C/C(C)(CS)C(C)=O | 60.2 ± 2.1 | +3.2 ± 0.7 |  |
| C=C(C)C(C)=O.CCC=S | 65.8 ± 0.8 | +24.0 ± 0.7 | retro-[2+2] cycloaddition |
| CC=O.CCC1SC=C1C | 83.4 ± 0.7 | +29.3 ± 0.7 | loss of acetaldehyde |
| C=C=O.CC[C@H]1SC[C@@H]1C | 91.0 ± 0.7 | +28.5 ± 0.7 | loss of ketene |


From CC[C@](F)(O[C@H](C)N)[C@H](C)O

| product | barrier (kcal/mol) | reaction energy (kcal/mol) | kind |
|---|---|---|---|
| CC=N.CC[C@@](O)(F)[C@H](C)O | 43.3 ± 0.8 | +11.9 ± 0.8 |  |
| C=C[C@](F)(CC)O[C@H](C)N.O | 72.9 ± 0.8 | +16.4 ± 0.8 | loss of water |
| C.CC[C@@](F)(C=O)O[C@H](C)N | 95.5 ± 0.8 | +16.9 ± 0.8 | loss of methane |


From C=C(C)C(C=O)P(C)C

| product | barrier (kcal/mol) | reaction energy (kcal/mol) | kind |
|---|---|---|---|
| C=PC.CC(C)=CC=O | 44.2 ± 0.6 | +26.6 ± 0.6 |  |
| C=C(C)/C=C/O.C=PC | 44.3 ± 0.6 | +34.9 ± 0.6 |  |
| CC1COC=C1P(C)C | 65.0 ± 0.6 | -1.8 ± 0.6 |  |
| C=C=C.CP(C)/C=C/O | 70.2 ± 0.6 | +43.7 ± 0.6 |  |
| C=C=C.CP(C)/C=C\O | 70.8 ± 0.6 | +42.0 ± 0.6 |  |
| CC1=C(P(C)C)COC1 | 70.8 ± 2.1 | +0.1 ± 0.6 |  |
| C=C1COCC1P(C)C | 80.6 ± 2.1 | +5.3 ± 0.6 |  |


From C[C@H](C[C@H](O)C=O)NO

| product | barrier (kcal/mol) | reaction energy (kcal/mol) | kind |
|---|---|---|---|
| C[C@@H](N)C[C@H](O)C(=O)O | 65.7 ± 0.6 | -56.1 ± 0.6 |  |
| CC(C/C(O)=C\O)NO | 76.3 ± 0.7 | +8.3 ± 0.6 | [1,3] hydrogen shift |
| CC(CCO)NOC=O | 80.1 ± 0.7 | -6.1 ± 0.6 |  |
| CC(CC=C=O)NO.O | 90.8 ± 0.6 | +14.7 ± 0.6 | loss of water |


From C=C(BC)N(O)C(=C)C#N

| product | barrier (kcal/mol) | reaction energy (kcal/mol) | kind |
|---|---|---|---|
| C=C=NC(=C)C#N.CBO | 25.7 ± 2.1 | -46.9 ± 0.7 |  |
| C=C(BC)/[N+]([O-])=C(/C)C#N | 28.9 ± 0.7 | -7.5 ± 0.7 | [1,4] hydrogen shift |
| C=C(C#N)/N=C(/BC)CO | 50.7 ± 0.7 | -30.0 ± 0.7 | [1,3] shift of a group |
| C=C1B(C)N=C=C(C)N1O | 58.0 ± 0.7 | +4.0 ± 0.7 |  |


From CC1CP1C=S.OC1CP1O

| product | barrier (kcal/mol) | reaction energy (kcal/mol) | kind |
|---|---|---|---|
| C=S.C[C@H]1CP1O[C@@H]1CP1O | 61.6 ± 0.8 | -2.3 ± 0.8 |  |


From B[C@]1(F)C[C@@H]1O.SC=C=C=CS

| product | barrier (kcal/mol) | reaction energy (kcal/mol) | kind |
|---|---|---|---|
| O[C@H]1C[C@@]1(F)BC(/C=C\S)=C/S | -2.4 ± 0.9 | -56.9 ± 0.8 | addition |